[1,5] shift of a group, calculated barrier (gas phase, electronic energies; closed-shell steps only)

barrier in kJ/mol
CCC1=CN=C[C@]1(C)[C@H](C)N → CCC1=C([C@H](C)N)[C@H](C)N=C1: 171 ± 3
CCC1=CN=C[C@]1(C)[C@H](C)N → CC[C@@]1([C@H](C)N)C=NC=C1C: 155 ± 3
OCC1=CC=COC1 → C=C1C=CC(O)OC1: 296 ± 2
C1=CCC2CC2=C1 → C=C1C=C[C@H]2C[C@@H]12: 97 ± 2
O=C1CCC2(CO2)C(Br)=N1 → BrC1=C2CCC(=N1)OCO2: 417 ± 9
C#C/C(=N\CC)C(=C)C → C=NC(=C=CC)C(=C)C: 316 ± 3
CCC1=CN=C[C@]1(C)[C@H](C)N → CC[C@]1(C)C=NC=C1[C@H](C)N: 194 ± 3
CCC1=CC(C)N=C1 → CCc1ccn(C)c1: 227 ± 2
FC(C#CCl)=C1CC1 → C=C1CC(Cl)=C=C1F: 236 ± 2
CCC1=CN=C[C@]1(C)[C@H](C)N → CCC1=C(C)[C@@H]([C@H](C)N)N=C1: 144 ± 3
CCC1=CC(C)N=C1 → CCC1=CN=CC1C: 188 ± 2
C=C(CC)/N=C(/Br)OC → CCC(CC)=NC(=O)Br: 221 ± 3